Isomers by computed energy, kcal/mol (gas phase, electronic energies; best shapes found; from a machine-learned potential, ±0.7 kcal/mol)

isomer,energy
CCC[SiH](OCF)C(C)=O,0
C=CO[SiH2]C(CC)OCF,28
CC[C@H]1O[C@@H](F)[C@](C)(O)[SiH2]1,34
CCC(OCF)[SiH2]C(C)=O,42
CC[C@H](O[C]F)[SiH2][C@H](C)O,77
CCC([OH+]CF)/[SiH]=C(/C)[O-],105

---

isomer,energy
CNC(=O)COP(=O)(O)O,0
C/N=C(\O)COP(=O)(O)O,14
CN1C(=O)COP1(O)(O)O,14
C/N=C(/O)COP(=O)(O)O,20
CNC(=O)C1OP1(O)(O)O,46